Calculated reactions, lowest barriers found (gas phase, electronic energies; relative to separate molecules; products apart, ions in contact; closed-shell steps only; machine-learned potential)

reaction, reaction energy, barrier (kcal/mol)
CCC(=O)[C@@](F)(Cl)[C@H](C)S -> CC[C@@]1(O)S[C@@H](C)[C@]1(F)Cl | 4 ± 1 | 42 ± 1
CCC(=O)[C@@](F)(Cl)[C@H](C)S -> CCC(=O)[C@](F)(S)[C@@H](C)Cl | 1 ± 1 | 46 ± 1
CCC(=O)[C@@](F)(Cl)[C@H](C)S -> CC/C(O)=C(/F)Cl.CC=S | 39 ± 1 | 54 ± 1
CCC(=O)[C@@](F)(Cl)[C@H](C)S -> CCC(=O)/C(F)=C(/C)S.Cl | 14 ± 1 | 62 ± 1
CCC(=O)[C@@](F)(Cl)[C@H](C)S -> C=CS.CC/C(O)=C(/F)Cl | 42 ± 1 | 66 ± 1
CCC(=O)[C@@](F)(Cl)[C@H](C)S -> C/C=C(/O)[C@@](F)(Cl)[C@H](C)S | 14 ± 1 | 73 ± 1
CCC(=O)[C@@](F)(Cl)[C@H](C)S -> CC.C[C@@H]1SC(=O)[C@@]1(F)Cl | 15 ± 1 | 76 ± 1
C=C(N)N.COC([SiH3])=S -> COC([SiH3])([S-])CC(N)=[NH2+] | -8 ± 1 | 8 ± 1
C=C(N)N.COC([SiH3])=S -> COC([SiH3])SCC(=N)N | -14 ± 1 | 28 ± 1
C=C(N)N.COC([SiH3])=S -> CC(N)=[NH2+].COC(=[SiH2])[S-] | 12 ± 1 | 28 ± 1
C=C(N)N.COC([SiH3])=S -> C=C(N)N[SiH3].COC=S | -13 ± 1 | 38 ± 1
C=C(C)C(O)N(C)OCS -> C=C(C)C(O)N(C)O.C=S | 21 ± 1 | 45 ± 1
C=C(C)C(O)N(C)OCS -> C=NC(O)C(=C)C.OCS | -13 ± 1 | 61 ± 1
C=C(C)C(O)N(C)OCS -> C=C(C)/C(O)=N/C.OCS | -27 ± 1 | 65 ± 2
C=C(C)C(O)N(C)OCS -> CN(OCS)C1OC1(C)C | 11 ± 1 | 67 ± 1
C=C(C)C(O)N(C)OCS -> C[C@@H]1CSCON(C)[C@H]1O | -14 ± 1 | 69 ± 2
C=C(CCC)OC(C)C -> C=CC.CCCC(C)=O | 7 ± 1 | 48 ± 1
C=C(CCC)OC(C)C -> C=C.C=C(C)OC(C)C | 29 ± 1 | 62 ± 1
C=C(CCC)OC(C)C -> CCCC(=O)CC(C)C | -17 ± 1 | 73 ± 2
C=C1C[C@@]2(C)[C@H](O)N2P1 -> C=C1CC(=C)C(O)NP1 | -7 ± 1 | 64 ± 1
C=C1C[C@@]2(C)[C@H](O)N2P1 -> CC(=P)CC1(C)N=C1O | 24 ± 1 | 64 ± 1
C=C1C[C@@]2(C)[C@H](O)N2P1 -> C=C1C=C(C)C(O)NP1 | -16 ± 1 | 65 ± 1
C=C1C[C@@]2(C)[C@H](O)N2P1 -> CC1=PN2[C@@H](O)[C@]2(C)C1 | -5 ± 1 | 80 ± 2
C[C@@H](C=O)[C@@](O)(BN)CC=N -> C[C@H]1COB(N)[C@@]1(O)CC=N | -39 ± 1 | 44 ± 1
C[C@@H](C=O)[C@@](O)(BN)CC=N -> C/C(C=O)=C(/BN)CC=N.O | 6 ± 1 | 62 ± 1
C[C@@H](C=O)[C@@](O)(BN)CC=N -> C[C@H]1[C@@H](O)NB[C@@]1(O)CC=N | -1 ± 1 | 74 ± 1
C[C@@H](C=O)[C@@](O)(BN)CC=N -> CC(C=O)C(=O)BN.CC=N | 16 ± 1 | 89 ± 1